Calculated reaction energies (electronic energies, gas phase; reactants and products apart; closed-shell steps only; machine-learned potential)

C/C=C(\C)C(C)(C)CC

| product | reaction energy (kcal/mol) | kind |
|---|---|---|
| C=C.CCC(C)=C(C)C | +25.5 ± 0.4 | loss of ethylene |

N#CCCCl.c1ccoc1

| product | reaction energy (kcal/mol) | kind |
|---|---|---|
| ClCCC1=N[C@H]2C=C[C@@H]1O2 | +13.6 ± 0.7 | [4+2] cycloaddition |
| ClCC=C=NC1C=COC1 | +24.5 ± 0.7 | addition |
| N#C[C@H](CCl)[C@H]1C=CCO1 | -3.9 ± 0.7 | addition |
| N#C[C@H](CCl)[C@@H]1C=CCO1 | -4.2 ± 0.7 | addition |
| N#CC[C@H](Cl)[C@@H]1C=CCO1 | -6.2 ± 0.7 | addition |

C=CC(=C)C.N#CCc1ccccc1

| product | reaction energy (kcal/mol) | kind |
|---|---|---|
| CC1=CC[C@H]2C=CC(CC#N)=C[C@H]2C1 | -9.8 ± 1.0 | [4+2] cycloaddition |